Calculated relative energies of isomers, kcal/mol (electronic energies, gas phase; best shapes found; machine-learned potential, ±0.6 kcal/mol)

| isomer | energy |
|---|---|
| Cl[SiH2]C1CCCC1 | 0.0 |
| ClC1CCC[SiH2]C1 | 21.7 |
| [SiH3][C@@H]1CC[C@H](Cl)C1 | 35.3 |

| isomer | energy |
|---|---|
| C/C(CC=O)=C(\CBr)NCO | 0.0 |
| CC(/C=C/O)=C(\CBr)NCO | 7.1 |
| C[C@@]1(/C(CBr)=N/CO)C[C@@H]1O | 16.1 |